Loss of acetaldehyde, calculated (electronic energies, gas phase; products apart; closed-shell steps only)

reaction energy in kcal/mol
C[C@@H](O)[C@](F)(N=O)[C@H](Cl)C=O>>CC=O.O=CC(Cl)/C(F)=N\O  +0.4 ± 0.8
CC(O)NC=C=S>>CC=O.N=CC=S  +5.3 ± 0.5
CC(O)/N=C\C(C)(C)C(C)C>>CC(C)C(C)(C)C=N.CC=O  +7.8 ± 0.8
CCOC(F)C=C(C)C>>CC(C)/C=C\F.CC=O  +14.5 ± 0.6
C=COC(=C)C(C)F>>C#CC(C)F.CC=O  +23.4 ± 0.6
C=COC(=C)C(C)F>>C=C=C(C)F.CC=O  +22.7 ± 0.6
CC(O)C#COC1=CC1>>C#COC1=CC1.CC=O  +15.2 ± 0.4
CC(=O)[C@@H](C)NB[C@@H](C)Br>>C=CNBC(C)Br.CC=O  +27.7 ± 0.7
CCOC(F)C=C(C)C>>CC(C)=CCF.CC=O  +13.8 ± 0.6
OC1OCCNS1>>CC=O.NSC=O  +3.5 ± 0.5
CC(=O)CNC(=O)Nc1ccncc1>>C=NC(=O)Nc1ccncc1.CC=O  +33.3 ± 1.0
CC(=O)CNC(=O)NN>>C=NC(=O)NN.CC=O  +33.4 ± 0.6